Calculated reactions (electronic energies, gas phase; machine-learned potential, ±3 kJ/mol)

# C=NC/C(O)=C(\C)C#N
→ C/C(C#N)=C1\CNCO1: barrier 148 kJ/mol
→ C=NCC(=O)C(C)=C=N: barrier 180 kJ/mol  ([1,5] hydrogen shift)
→ C#N.C=C(O)C(C)C#N: barrier 207 kJ/mol  (loss of hydrogen cyanide)
→ C=NCC(=O)C(C)C#N: barrier 269 kJ/mol  ([1,3] hydrogen shift)

* * *

# C[C@]1(F)[C@H](F)C[C@]1(F)S
→ C[C@@]1(F)C(=S)C[C@H]1F.F: barrier 198 kJ/mol  (loss of hydrogen fluoride)
→ C[C@@H](F)[C@](C)(F)C(F)=S: barrier 294 kJ/mol

* * *

# CC1=C(O)C(C)(Br)N1C
→ C/N=C(C)/C(O)=C(\C)Br: barrier 120 kJ/mol  (ring opening)
→ C/N=C(C)/C(O)=C(/C)Br: barrier 141 kJ/mol  (ring opening)
→ CN1[C@](C)(Br)[C@H]2O[C@]21C: barrier 247 kJ/mol
→ CN1[C@](C)(Br)[C@@H]2O[C@@]21C: barrier 271 kJ/mol
→ C=C1C(O)=C(C)[NH+]1C.[Br-]: barrier 315 kJ/mol  (loss of bromide)
→ CC(=C=O)N(C)C(C)Br: barrier 339 kJ/mol